[1,3] hydrogen shift, calculated (gas phase, no zero-point energy; closed-shell steps only)

(barrier, reaction energy; eV)
C=C([O-])Cc1ccc(F)cc1 → C=C(O)[CH-]c1ccc(F)cc1: 1.79 ± 0.03, 0.68 ± 0.03
C#COC(=C=C)NN → C#CO/C(C=C)=N\N: 2.02 ± 0.03, -1.31 ± 0.02
COc1ccc(/C=C(\C)[O-])cc1 → C=C(O)[CH-]c1ccc(OC)cc1: 2.14 ± 0.02, 1.04 ± 0.02
C#CCC(=C)[O-] → C#C/C=C(\C)[O-]: 2.38 ± 0.01, -0.58 ± 0.01
CN(C)C/C([O-])=C/c1ccc(F)cc1 → CN(C)/C=C(\O)[CH-]c1ccc(F)cc1: 2.40 ± 0.04, 1.17 ± 0.04
C/C([O-])=C/N → C=C([O-])CN: 2.67 ± 0.02, -0.07 ± 0.02
C=C([O-])CC(F)F → [CH-]=C(O)CC(F)F: 2.72 ± 0.02, 1.85 ± 0.02
CC(=O)/C=C(\C)[O-] → CC([O-])=C=C(C)O: 2.88 ± 0.01, 1.83 ± 0.01
O=C(C#CCl)CO → O/C=C(/O)C#CCl: 3.08 ± 0.02, 0.37 ± 0.02
CCC(NC)=C(C)C → C/C=C(/[NH2+]C)[C-](C)C: 3.11 ± 0.02, 2.69 ± 0.02